Lowest calculated barriers found (gas phase, electronic energies; products apart; closed-shell steps only)

# C=C(OC[C@@H](C)N)[C@@H](C)OC

| product | barrier (kcal/mol) | reaction energy (kcal/mol) | kind |
|---|---|---|---|
| C/C=C(\C)OCC(C)N.C=O | 58 ± 1 | +12 ± 1 | loss of formaldehyde |
| C=C(O[CH-][C@@H](C)[NH3+])[C@@H](C)OC | 72 ± 1 | +68 ± 1 | [1,3] hydrogen shift |
| C/C=C(\COC)OCC(C)N | 74 ± 1 | +7 ± 1 | [1,3] shift of a group |
| C=CC(=C)OCC(C)N.CO | 76 ± 1 | +16 ± 1 | loss of methanol |

# NC1=CCCC1CN=S

| product | barrier (kcal/mol) | reaction energy (kcal/mol) | kind |
|---|---|---|---|
| N=C1[C@@H]2CC[C@H]1SNC2 | 13 ± 2 | -26 ± 2 |  |
| [NH2+]=C1[C@@H]2CC[C@H]1N([S-])C2 | 17 ± 2 | +7 ± 2 | ring closure (ring of 5) |
| C1=C2NSNCC2CC1 | 38 ± 2 | -18 ± 2 |  |
| NC1=C2CCC1SNC2 | 99 ± 2 | +6 ± 2 |  |

# C=C(C)C(C)(CC)OC=O

| product | barrier (kcal/mol) | reaction energy (kcal/mol) | kind |
|---|---|---|---|
| CC/C(C)=C(\C)COC=O | 40 ± 1 | +1 ± 1 | [3,3] sigmatropic shift |
| CC/C(C)=C(/C)COC=O | 41 ± 1 | +1 ± 1 | [3,3] sigmatropic shift |
| C=C(C)/C(C)=C/C.O=CO | 43 ± 1 | +11 ± 1 | loss of formic acid |
| C=C(C)C(=C)CC.O=CO | 44 ± 1 | +12 ± 1 | loss of formic acid |
| CCC(C)=C(C)C.O=C=O | 47 ± 1 | -18 ± 1 | loss of carbon dioxide |
| C=C1COCOC1(C)CC | 70 ± 1 | +16 ± 1 |  |

# O=C1CNC(S)N1

| product | barrier (kcal/mol) | reaction energy (kcal/mol) | kind |
|---|---|---|---|
| O=C1C[NH2+]C([S-])N1 | 29 ± 1 | +18 ± 1 | [1,3] hydrogen shift |
| O=C1CN=CN1.S | 32 ± 1 | +6 ± 1 | loss of hydrogen sulfide |
| O=C1CNC=N1.S | 33 ± 1 | +12 ± 1 | loss of hydrogen sulfide |
| N=CNCC(=O)S | 38 ± 1 | +6 ± 1 |  |
| NC(=O)CNC=S | 41 ± 1 | -10 ± 1 |  |
| O=C1CNC([S-])[NH2+]1 | 44 ± 1 | +34 ± 1 | [1,3] hydrogen shift |
| OC1=NC(S)NC1 | 52 ± 1 | +10 ± 1 | [1,3] hydrogen shift |